Calculated start, saddle point and product (gas phase, electronic energies; ±0.5 kcal/mol)

BC/C(C)=N/C(C)C → B/C=C(/C)NC(C)C ([1,3] hydrogen shift)

Start (Å)
B 3.198 -0.205 0.622
C 1.818 -0.653 1.192
C 0.646 -0.537 0.259
C 0.641 -1.526 -0.881
N -0.202 0.383 0.500
C -1.346 0.631 -0.362
C -1.369 2.118 -0.688
C -2.605 0.215 0.384
H 4.117 -0.065 1.365
H 3.368 -0.030 -0.545
H 1.601 -0.123 2.122
H 1.977 -1.704 1.481
H -0.284 -1.533 -1.446
H 0.813 -2.529 -0.489
H 1.463 -1.305 -1.564
H -1.295 0.077 -1.305
H -1.441 2.696 0.232
H -2.219 2.358 -1.325
H -0.455 2.412 -1.204
H -3.493 0.433 -0.209
H -2.590 -0.851 0.610
H -2.671 0.761 1.325

Saddle point (Å), 35.7 kcal/mol above the start
B 2.752 0.263 0.979
C 1.840 -0.911 1.044
C 0.668 -0.966 0.183
C 0.382 -2.032 -0.820
N -0.039 0.098 0.410
C -1.118 0.590 -0.440
C -0.841 2.052 -0.756
C -2.446 0.410 0.278
H 3.639 0.367 1.768
H 2.585 1.110 0.148
H 1.005 0.334 1.294
H 2.030 -1.751 1.706
H -0.680 -2.118 -1.042
H 0.750 -2.986 -0.450
H 0.918 -1.813 -1.744
H -1.130 0.022 -1.375
H -0.817 2.633 0.166
H -1.621 2.453 -1.401
H 0.121 2.165 -1.254
H -3.262 0.796 -0.331
H -2.636 -0.642 0.488
H -2.432 0.950 1.224

Product (Å), -9.9 kcal/mol from the start
B 2.292 -0.042 2.131
C 1.803 -1.077 1.165
C 0.847 -0.863 0.192
C 0.332 -1.994 -0.651
N 0.356 0.364 -0.089
C -0.894 0.646 -0.779
C -0.823 2.052 -1.349
C -2.094 0.485 0.148
H 3.126 -0.296 2.946
H 1.852 1.078 2.130
H 0.688 1.093 0.528
H 2.172 -2.094 1.209
H -0.731 -2.160 -0.479
H 0.868 -2.903 -0.403
H 0.466 -1.782 -1.712
H -0.982 -0.060 -1.603
H -0.681 2.778 -0.547
H -1.747 2.303 -1.866
H 0.007 2.148 -2.047
H -3.023 0.669 -0.392
H -2.134 -0.516 0.573
H -2.031 1.198 0.970

Changing bonds at start, saddle and product (Å; atoms numbered as listed): C2–H11 1.09, 1.52, 2.52; N5–H11 2.48, 1.39, 1.01


CC#CN(O)CS → CC1[C]N(O)CS1

Start (Å)
C -0.892 -1.441 -2.254
C -0.500 -0.483 -1.224
C -0.173 0.318 -0.384
N 0.118 1.243 0.574
O 1.393 1.845 0.307
C 0.123 0.715 1.927
S 1.326 -0.597 2.284
H -0.026 -1.747 -2.838
H -1.629 -1.014 -2.931
H -1.322 -2.332 -1.800
H 1.145 2.737 0.052
H -0.882 0.361 2.131
H 0.363 1.534 2.598
H 0.695 -1.547 1.585

Saddle point (Å), 30.0 kcal/mol above the start
C -0.623 -1.771 -1.710
C 0.038 -0.739 -0.879
C -0.007 0.537 -0.690
N 0.085 1.322 0.332
O 1.001 2.383 0.201
C 0.030 0.693 1.748
S 0.843 -0.876 1.872
H 0.108 -2.296 -2.322
H -1.385 -1.339 -2.352
H -1.090 -2.503 -1.053
H 0.495 3.156 0.472
H -1.027 0.646 1.997
H 0.537 1.441 2.348
H 0.734 -1.060 0.060

Product (Å), -13.4 kcal/mol from the start
C -0.660 -1.876 -0.936
C 0.354 -0.918 -0.332
C 0.245 0.467 -0.880
N 0.167 1.286 0.094
O 0.080 2.666 -0.086
C 0.205 0.952 1.524
S 0.142 -0.845 1.520
H -0.496 -1.955 -2.009
H -1.671 -1.518 -0.758
H -0.561 -2.865 -0.490
H 0.106 2.732 -1.053
H -0.658 1.393 2.016
H 1.122 1.349 1.952
H 1.366 -1.274 -0.537

Bond lengths, start to saddle to product (Å; atoms in order): S7–H14 1.34, 1.82, 2.43; C2–S7 3.96, 2.87, 1.87; C2–H14 3.23, 1.21, 1.09